Computed reactions, easiest found (electronic energies, gas phase; relative to separate molecules; products apart, ions in contact; closed-shell steps only)

**C1=CCC=C1.COS(=O)(=O)OC[N+](=O)[O-]**

| product | reaction energy (kcal/mol) | barrier (kcal/mol) | kind |
|---|---|---|---|
| COS(=O)(=O)OCN1O[C@@H]2C=CC[C@@H]2O1 | -8 ± 1 | 29 ± 1 | [3+2] cycloaddition |

**C=[N+]=[N-].COS(=O)(=O)OCCF**

| product | reaction energy (kcal/mol) | barrier (kcal/mol) | kind |
|---|---|---|---|
| COS1(=O)(OCCF)CO1.N#N | +2 ± 1 | 43 ± 1 |  |
| C=O.COS(=O)OCCF.N#N | -36 ± 1 | 71 ± 1 | loss of formaldehyde |
| C=[N+]=NOCCF.COS(=O)[O-] | +73 ± 2 | 83 ± 2 | substitution at oxygen |

**C=[N+]=[N-].COS(=O)(=O)OC**

| product | reaction energy (kcal/mol) | barrier (kcal/mol) | kind |
|---|---|---|---|
| CCOS(=O)(=O)OC.N#N | -74 ± 1 | 55 ± 1 |  |
| C=O.COS(=O)OC.N#N | -34 ± 1 | 63 ± 1 | loss of formaldehyde |
| COS1(=O)(OC)CN=NO1 | +52 ± 1 | 65 ± 1 | [3+2] cycloaddition |

**C=[N+]=[N-].COS(=O)(=O)OCC(F)F**

| product | reaction energy (kcal/mol) | barrier (kcal/mol) | kind |
|---|---|---|---|
| C=[N+]=NCC(F)F.COS(=O)(=O)[O-] | +19 ± 1 | 47 ± 1 | substitution at carbon |
| C=O.COS(=O)OCC(F)F.N#N | -35 ± 1 | 61 ± 1 | loss of formaldehyde |
| C=NNC(OS(=O)(=O)OC)C(F)F | -18 ± 1 | 61 ± 1 | addition |
| COS1(=O)(OCC(F)F)N=NCO1 | +34 ± 1 | 62 ± 1 | [3+2] cycloaddition |

**CBC.COS(=O)(=O)OCBr**

| product | reaction energy (kcal/mol) | barrier (kcal/mol) | kind |
|---|---|---|---|
| CO[SH](=O)(OCBr)OB(C)C | +4 ± 1 | 26 ± 1 | addition |
| CBCO[SH](=O)(OC)OCBr | +62 ± 1 | 105 ± 1 | addition |

**CBC.COS(=O)(=O)OC**

| product | reaction energy (kcal/mol) | barrier (kcal/mol) | kind |
|---|---|---|---|
| CBOS(C)(=O)(OC)OC | +24 ± 1 | 51 ± 1 |  |
| CB(C)O.COS(=O)OC | -36 ± 1 | 73 ± 1 |  |

**CBC.COCOS(=O)(=O)OC**

| product | reaction energy (kcal/mol) | barrier (kcal/mol) | kind |
|---|---|---|---|
| COCO[SH](=O)(OC)OB(C)C | +15 ± 1 | 29 ± 1 | addition |
| CBOS(C)(=O)(OC)OCOC | +28 ± 1 | 55 ± 1 |  |

**C=[O+][O-].COS(=O)(=O)OCN**

| product | reaction energy (kcal/mol) | barrier (kcal/mol) | kind |
|---|---|---|---|
| COS1(=O)(OCN)OCOO1 | 0 ± 1 | 14 ± 1 | [3+2] cycloaddition |
| C=O.COS(=O)(=O)[O+]([O-])CN | +15 ± 1 | 26 ± 1 | substitution at oxygen |
| COOCOS(=O)(=O)OCN | -50 ± 1 | 34 ± 1 |  |